Reactions found by calculation (electronic energies, gas phase; ±3 kJ/mol)

reactant: C[C@H:1]1N(CN)[C@:2]1(O)C=O
product: C/[CH:1]=[N+](CN)\[C:2](O)=C\[O-]
bonds: broken C1–C2
barrier: 113 kJ/mol
reaction energy: 38 kJ/mol

reactant: C[C@H]1N(C[NH2:1])[C@]1(O)[CH:2]=[O:3]
product: C[C@H]1N2C[NH:1][C@@H:2]([OH:3])[C@]12O
bonds: broken N1–H4; formed N1–C2, O3–H4
barrier: 124 kJ/mol
reaction energy: -38 kJ/mol

reactant: C[C@H]1[N:1](CN)[C@@:2]1(C=O)[OH:3]
product: CC([NH:1]CN)[C:2](C=O)=[O:3]
bonds: broken N1–C2, O3–H4; formed N1–H4
barrier: 174 kJ/mol
reaction energy: -65 kJ/mol

reactant: C[C@@H:1]1[C@@](O)(C=O)[N:2]1[CH2:3][NH2:4]
product: C[C@H:1]([C@@](O)(C=O)[N:2]=[CH2:3])[NH2:4]
bonds: broken C1–N2, C3–N4; formed C1–N4
barrier: 218 kJ/mol
reaction energy: -61 kJ/mol

reactant: C[C@@H]1[C@@](O)([CH:2]=O)[N:1]1CN
product: CC1C(O)([C-:2]=O)[NH+:1]1CN
bonds: broken C2–H3; formed N1–H3
barrier: 256 kJ/mol
reaction energy: 211 kJ/mol